Computed activation energies (electronic energies, gas phase; relative to separate molecules; closed-shell steps only)

C1S[CH:1]=[N:2]S1.N=CCO[BH2:3] → N=CCO[BH:3][N:2]1SCS[CH2:1]1 (addition): broken B3–H4; formed C1–H4, N2–B3; Ea = 0.96 ± 0.03 eV

CC[CH:1](NCCCN)[Cl:2] → CC/[CH:1]=[NH+]/CCCN.[Cl-:2] (dissociation): broken C1–Cl2; Ea = 0.89 ± 0.03 eV

CC[CH:1]([Cl:2])[NH:3][CH2:4]CCN → CC[CH:1]=[NH:3].NCC[CH2:4][Cl:2] (fragmentation): broken C1–Cl2, N3–C4; formed Cl2–C4; Ea = 2.37 ± 0.03 eV

CCC(Cl)NCC[CH2:1][NH2:2] → CCC(Cl)NCC[CH:1]=[NH:2].[H:3][H:4] (loss of hydrogen): broken C1–H3, N2–H4; formed H3–H4; Ea = 4.83 ± 0.03 eV

CC(C)=CCC(C)([CH3:1])[C:2](Cl)=[O:3] → CC(C)=CC[C@@]1(C)[CH2:1][C@@:2]1(Cl)[OH:3] (rearrangement): broken C1–H4; formed C1–C2, O3–H4; Ea = 4.03 ± 0.09 eV